Isomers by computed energy, kcal/mol (gas phase, electronic energies; best shapes found)

O=CC(=S)Cc1ccncc1  0.0
O=C=C(S)Cc1ccncc1  2.7 ± 0.8
O=C=C1C[C@@H]2C=CN=C[C@@H]2S1  22.6 ± 0.8

CC1=CSCC1Br  0.0
C/C(Br)=C(/C)C=S  16.3 ± 0.5
CC1=C(Br)CC1S  25.0 ± 0.5

ClCC1=C(Cl)NCC1  0.0
C=C1CCNC1(Cl)Cl  3.1 ± 0.6
ClCC1C[CH-][NH+]=C1Cl  31.7 ± 0.6
ClC[C@@]12CCN1[C@@H]2Cl  33.8 ± 0.6

CC1C=CC(=O)O1  0.0
CC1=CCC(=O)O1  0.1 ± 0.3
O=C1CCC(=O)C1  2.0 ± 0.3
C=C1CCC(=O)O1  2.8 ± 0.3
O=C1CC=C(O)C1  10.3 ± 0.3
CC(=O)CC=C=O  20.5 ± 0.3
C/C(O)=C/C=C=O  28.1 ± 0.3
C=C(O)CC=C=O  33.2 ± 0.3
CC(=O)C1CC1=O  38.4 ± 0.3

O=C(Cl)C(=O)C1CCC1  0.0
O=C1[C@H]2C[C@H](C2)[C@@]1(O)Cl  0.1 ± 0.6
O=C(Cl)C(O)=C1CCC1  2.6 ± 0.6

CC/C=C1/CC(=N)C=C1C  0.0
CC/C=C/C=C(/C)C=C=N  28.3 ± 0.7
CCC1C/C1=C(/C)C=C=N  45.7 ± 0.7
CC[C@@H]1C[C@]12N[C]C=C2C  46.5 ± 0.7